Isomers, calculated energies in kJ/mol (gas phase, no zero-point energy; best shapes found; from a machine-learned potential, ±2 kJ/mol)

| isomer | energy |
|---|---|
| N#C[C@@]12C[C@H]3C[C@@H]1[C@@H]2C3 | 0 |
| N#CC1=C[C@@H]2CC[C@H]1C2 | 8 |
| C=CC1CC=C(C#N)C1 | 49 |
| C=C[C@H]1CC=C[C@@H]1C#N | 58 |

| isomer | energy |
|---|---|
| CC/C([SiH3])=N/C(C)(Cl)CC=O | 0 |
| CC/C([SiH3])=N\C(C)(Cl)CC=O | 16 |
| C=COC([SiH3])(CC)/N=C(/C)Cl | 56 |
| C=CO[C@@]1(CC)[SiH2]N1[C@H](C)Cl | 74 |
| C=COC([SiH2-])(CC)/[NH+]=C(/C)Cl | 271 |

| isomer | energy |
|---|---|
| CS(=O)(=O)CC(F)F | 0 |
| CS(=O)(=O)C(F)CF | 54 |
| CS1(=O)(F)CC(F)O1 | 149 |
| CS(=O)(O)=CC(F)F | 175 |
| C=S(C)(=O)OC(F)F | 198 |
| C=S(=O)(O)CC(F)F | 200 |

| isomer | energy |
|---|---|
| C1=N[C@@H]2CO[C@H](C1)C2 | 0 |
| C1=C[C@@H]2C[C@@H](CO2)N1 | 20 |
| C=CCC(=O)CC=N | 47 |
| N=CCC1C=CCO1 | 65 |
| N/C=C\C1C=CCO1 | 71 |
| C=CNC1C=COC1 | 82 |
| N=C/C=C/C=C\CO | 87 |